Reactions found by calculation (electronic energies, gas phase; products apart; machine-learned potential, ±0.6 kcal/mol)

reactant: CC[C@H](CC[OH:1])[C@H:2](N)[F:3]
product: CC[C@@H]1CC[O:1][C@H:2]1N.[FH:3]
bonds: broken O1–H4, C2–F3; formed O1–C2, F3–H4
reaction energy: 4 kcal/mol
barrier: 32 kcal/mol

reactant: CC[C@H](CCO)[C@H:1]([NH2:2])[F:3]
product: CCC(CCO)[CH:1]=[NH:2].[FH:3]
bonds: broken C1–F3, N2–H4; formed F3–H4
reaction energy: 16 kcal/mol
barrier: 48 kcal/mol

reactant: CC[C@@H]([C@H](N)F)[CH2:1][CH2:2][OH:3]
product: CC[C@@H]([C@H](N)F)[CH:1]=[CH2:2].[OH2:3]
bonds: broken C1–H4, C2–O3; formed O3–H4
reaction energy: 12 kcal/mol
barrier: 77 kcal/mol

reactant: CC[C@H:1]([CH2:2]CO)[C@H:3](N)[F:4]
product: CC[C@H:1]([C@@H:3](N)[CH2:2]CO)[F:4]
bonds: broken C1–C2, C3–F4; formed C1–F4, C2–C3
reaction energy: 6 kcal/mol
barrier: 82 kcal/mol

reactant: CC[C@@H]([C@H](N)F)[CH2:1][CH2:2][OH:3]
product: CC[C@@H]([C@H](N)F)[CH3:1].[CH2:2]=[O:3]
bonds: broken C1–C2, O3–H4; formed C1–H4
reaction energy: 18 kcal/mol
barrier: 98 kcal/mol